Dissociation: 6 computed examples (electronic energies, gas phase; products in contact; closed-shell steps only; machine-learned potential)

(reaction energy, barrier; kcal/mol)
N#CC[S-]>>C=S.[C-]#N  37 ± 1  66 ± 1
CC(N)(Br)C(=O)CN>>CC(=[NH2+])C(=O)CN.[Br-]  10 ± 1  19 ± 1
[S-]COc1ccccc1>>C=S.[O-]c1ccccc1  17 ± 1  22 ± 1
FC(F)(F)OC[S-]>>C=S.[O-]C(F)(F)F  -4 ± 1  2 ± 1
CCC(Br)(CO)NC>>CC/C(CO)=[NH+]/C.[Br-]  9 ± 1  17 ± 1
CN/C=C(\C)N(C)CN>>C=[NH2+].C[N-]/C(C)=C/NC  55 ± 2  59 ± 2